Calculated reactions, lowest barriers found (gas phase, no zero-point energy; relative to separate molecules)

From C=C/C=C/OC.O=C=CCc1ccncc1
  CO[C@@H]1C=CC[C@@H](Cc2ccncc2)C1=O   barrier 33.1 ± 1.1 kcal/mol, ΔE -44.2 ± 1.1 kcal/mol
From C=C/C=C/OC.CC=C=O
  C=C[C@@H]1[C@H](C)C(=O)[C@H]1OC   barrier 20.2 ± 0.5 kcal/mol, ΔE -18.4 ± 0.4 kcal/mol
  C=C[C@H]1[C@H](C)C(=O)[C@@H]1OC   barrier 27.0 ± 0.4 kcal/mol, ΔE -20.4 ± 0.4 kcal/mol
From C=C/C=C/OC.NCC=C=O
  CO[C@@H]1C=CCC(=O)[C@H]1CN   barrier 24.1 ± 0.8 kcal/mol, ΔE -45.4 ± 0.8 kcal/mol
  CO[C@@H]1C=CCC(=O)[C@@H]1CN   barrier 27.3 ± 0.8 kcal/mol, ΔE -43.5 ± 0.8 kcal/mol
  C/C=C\C(OC)C(=C=O)CN   barrier 44.5 ± 0.8 kcal/mol, ΔE -18.5 ± 0.8 kcal/mol
  C=C=CC(OC)/C(O)=C/CN   barrier 45.0 ± 0.8 kcal/mol, ΔE -4.1 ± 0.8 kcal/mol
From C#CCC=C=O.C=C/C=C/OC
  C#CC[C@@H]1C(=O)CC=C[C@H]1OC   barrier 21.6 ± 0.5 kcal/mol, ΔE -44.9 ± 0.5 kcal/mol
  COC1C=CCC=C1CC=C=O   barrier 26.8 ± 0.5 kcal/mol, ΔE -55.0 ± 0.5 kcal/mol
  C#CC/C=C\OCC=C=COC   barrier 59.8 ± 0.5 kcal/mol, ΔE +10.7 ± 0.5 kcal/mol
From C=C/C=C\OC.CC(=C=O)CC#N
  CO[C@@H]1C=CC[C@](C)(CC#N)C1=O   barrier 34.2 ± 0.9 kcal/mol, ΔE -47.3 ± 0.9 kcal/mol
From C=C/C=C/OC.CC(=O)CCC=C=O
  CO[C@@H]1C=CC[C@@H](CCC(C)=O)C1=O   barrier 34.5 ± 0.6 kcal/mol, ΔE -42.2 ± 0.6 kcal/mol
From C=C/C=C\OC.O=C=CCC(F)F
  CO/C=C\[C@@H]1CC(=O)[C@H]1CC(F)F   barrier 26.6 ± 2.2 kcal/mol, ΔE -26.6 ± 0.9 kcal/mol
From C#CC(C)=C=O.C=C/C=C/OC
  COC1C=CCC(C(C)=C=O)=C1   barrier 24.2 ± 0.5 kcal/mol, ΔE -56.5 ± 0.5 kcal/mol
  CO/C=C/C1CC=C=C(C)C1=O   barrier 27.6 ± 0.5 kcal/mol, ΔE -19.9 ± 0.5 kcal/mol
  C=C[C@@H]1C=C=C(C)C(=O)[C@H]1OC   barrier 35.5 ± 0.5 kcal/mol, ΔE -17.4 ± 0.5 kcal/mol
From C=CC(=C)OC.CC(=C=O)OC(F)(F)F
  COC1=CCC(=O)C(C)(OC(F)(F)F)C1   barrier 21.0 ± 2.3 kcal/mol, ΔE -55.6 ± 1.1 kcal/mol
From C=C(C)C(C)=C=O.C=CC(=C)OC
  C=CC1(OC)CC(=O)C(C)=C(C)C1   barrier 25.1 ± 0.5 kcal/mol, ΔE -45.1 ± 0.5 kcal/mol
From C=CC(=C)OC.CC(O)=C=O
  C=C(CCC(=O)C(C)=O)OC   barrier 19.1 ± 0.4 kcal/mol, ΔE -50.7 ± 0.4 kcal/mol
  C=C(OC)[C@@H]1C[C@](C)(O)C1=O   barrier 19.4 ± 0.4 kcal/mol, ΔE -36.5 ± 0.5 kcal/mol
  C=C(OC)[C@@H]1CC(=O)[C@@]1(C)O   barrier 19.7 ± 2.0 kcal/mol, ΔE -37.1 ± 0.4 kcal/mol
  C=C(OC)[C@@H]1CC(=O)[C@]1(C)O   barrier 23.8 ± 2.0 kcal/mol, ΔE -39.0 ± 0.5 kcal/mol
From C=CC(=C)OC.CC(=C=O)CC#N
  COC1=CCN=C(CC(C)=C=O)C1   barrier 29.6 ± 0.9 kcal/mol, ΔE -24.9 ± 0.9 kcal/mol
  C=C(CC#N)C(=O)C/C(=C\C)OC   barrier 53.8 ± 2.2 kcal/mol, ΔE -28.8 ± 0.9 kcal/mol
  C=CC(CN=C=CC(C)=C=O)OC   barrier 57.8 ± 0.9 kcal/mol, ΔE +13.9 ± 0.9 kcal/mol
  C=C=C(CO/C=C(/C)CC#N)OC   barrier 58.7 ± 0.9 kcal/mol, ΔE +8.8 ± 0.9 kcal/mol